[1,3] hydrogen shift: 15 computed examples (electronic energies, gas phase; closed-shell steps only; from a machine-learned potential)

barrier, reaction energy in kJ/mol
COCC(O)C(=O)CS(C)=O | COCC(O)/C([O-])=C/[S+](C)O | 192 ± 3 | 57 ± 3
NNC/N=C(\N)[SiH3] | NNCNC(N)=[SiH2] | 210 ± 2 | 79 ± 2
CC(=O)C(O)C(C)=O | C=C(O)C(O)C(C)=O | 296 ± 2 | 44 ± 1
CC(=O)OCC(=O)CO | CC(=O)O/C=C(\O)CO | 318 ± 2 | 45 ± 2
SC1NCS1 | [S-]C1[NH2+]CS1 | 129 ± 1 | 73 ± 2
C/N=N/COCOC | CN/N=C/OCOC | 271 ± 3 | -14 ± 2
C=C(C)CC(=O)CO | C=C(C)C/C(O)=C\O | 302 ± 1 | 56 ± 1
CC(C)C(O)C(=O)CCC#N | CC(C)/C(O)=C(\O)CCC#N | 318 ± 3 | 57 ± 3
O=C(/C=C/Cl)CC1CNC1 | OC(=C\C1CNC1)/C=C/Cl | 303 ± 3 | 37 ± 3
CS(=O)(=O)CC(=O)C(O)C#N | C=S(=O)(O)CC(=O)C(O)C#N | 272 ± 3 | 195 ± 3
CN(C(O)O)C1CN1 | C[NH+](C(O)O)C1[CH-]N1 | 277 ± 2 | 256 ± 2
COCCC(=O)C(O)C=O | COCC/C(O)=C(\O)C=O | 248 ± 2 | -10 ± 2
C=C(OC=O)N(C)C(C)(C)F | [CH-]=C(OC=O)[NH+](C)C(C)(C)F | 298 ± 3 | 271 ± 3
C=CC(O)C(C)=O | C=CC(O)C(=C)O | 302 ± 1 | 55 ± 1
O=C(CC(F)(F)F)C(O)F | O/C(=C/C(F)(F)F)C(O)F | 291 ± 3 | 46 ± 3